Calculated reactions, lowest barriers found (electronic energies, gas phase; reactants and products apart; closed-shell steps only)

C=C[C@H](N)[C@@H](F)C(=O)C=O
→ C=CC=N.O=C/C(O)=C/F: barrier 38.7 ± 0.7 kcal/mol, energy change 17.4 ± 0.7 kcal/mol
→ NC1=CC[C@H](O)C(=O)[C@@H]1F: barrier 46.1 ± 0.7 kcal/mol, energy change -25.2 ± 0.7 kcal/mol
→ NC1=CC[C@@](O)(C=O)[C@@H]1F: barrier 51.5 ± 2.1 kcal/mol, energy change -20.0 ± 0.7 kcal/mol
→ C=C[C@@]1(N)OCC(=O)[C@@H]1F: barrier 55.1 ± 0.7 kcal/mol, energy change -8.7 ± 0.7 kcal/mol
→ N[C@H]1CCOC(=C=O)[C@@H]1F: barrier 62.6 ± 0.7 kcal/mol, energy change 2.0 ± 0.7 kcal/mol
→ C=C/C(N)=C\C(=O)C=O.F: barrier 67.2 ± 0.7 kcal/mol, energy change -6.4 ± 0.7 kcal/mol  (loss of hydrogen fluoride)
→ C[C@H]1OC(C=O)=C(F)[C@H]1N: barrier 69.0 ± 0.7 kcal/mol, energy change -5.0 ± 0.7 kcal/mol
→ C=C[C@H](NC=O)[C@@H](F)C=O: barrier 72.2 ± 0.7 kcal/mol, energy change -14.3 ± 0.7 kcal/mol

CO[C@]1(SC)POCS[C@@H]1O
→ COC(C=O)(POCS)SC: barrier 48.8 ± 0.8 kcal/mol, energy change 12.7 ± 0.8 kcal/mol
→ CO.CSC1=POCSC1O: barrier 57.0 ± 0.8 kcal/mol, energy change 8.8 ± 0.8 kcal/mol  (loss of methanol)
→ CSC.O=C1POCSC1O: barrier 63.3 ± 0.8 kcal/mol, energy change 4.9 ± 0.8 kcal/mol
→ CO/C(=C/SCOPO)SC: barrier 68.2 ± 0.8 kcal/mol, energy change -5.6 ± 0.8 kcal/mol

C#CC(C=N)=C(C)C
→ C=C=C(C=N)C(=C)C: barrier 53.1 ± 0.6 kcal/mol, energy change 2.0 ± 0.6 kcal/mol  ([1,5] hydrogen shift)

CB(C)C(C)N=S
→ C=CN=S.CBC: barrier 34.7 ± 2.1 kcal/mol, energy change 31.3 ± 2.1 kcal/mol

CCC#CNO
→ CCC(O)=C=N: barrier 46.2 ± 2.1 kcal/mol, energy change -44.4 ± 0.4 kcal/mol  ([1,3] shift of a group)
→ CC=C=C=N.O: barrier 62.3 ± 0.4 kcal/mol, energy change -25.3 ± 0.4 kcal/mol  (loss of water)
→ CCC1=CN1O: barrier 65.5 ± 0.4 kcal/mol, energy change 15.3 ± 0.4 kcal/mol

C=C(N=O)C(N)=C=N
→ C=C1C(=[NH2+])C(=N)N1[O-]: barrier 15.8 ± 0.6 kcal/mol, energy change -6.2 ± 0.6 kcal/mol  (ring closure (ring of 4))
→ N=C1CC(N=O)=C1N: barrier 24.0 ± 0.6 kcal/mol, energy change -15.4 ± 0.6 kcal/mol  (ring closure (ring of 4))

O=NC1(O)CC1
→ OC1=NOCC1: barrier 32.5 ± 2.0 kcal/mol, energy change -31.5 ± 0.4 kcal/mol  ([1,3] shift of a group)
→ ON1[C@H]2C[C@@]21O: barrier 64.2 ± 0.4 kcal/mol, energy change 28.6 ± 0.4 kcal/mol
→ N=O.O=C1CC1: barrier 105.2 ± 2.0 kcal/mol, energy change 37.5 ± 2.0 kcal/mol

C=C(N)C(S)Cl.O=C=C1C=CC1
→ N[C@]1([C@H](S)Cl)CC(=O)C2=C[C@@H]1C2: barrier 30.8 ± 0.8 kcal/mol, energy change 0.0 ± 0.8 kcal/mol  ([4+2] cycloaddition)
→ C=C(N)[C@H](Cl)S[C@@H]1CCC1=C=O: barrier 35.4 ± 2.2 kcal/mol, energy change -27.9 ± 0.8 kcal/mol  (addition)
→ C[C@@](N)([C@H]1C=CC1=C=O)[C@H](S)Cl: barrier 43.1 ± 0.9 kcal/mol, energy change -21.7 ± 0.8 kcal/mol  (addition)